Lowest calculated barriers found (electronic energies, gas phase; products apart; closed-shell steps only; from a machine-learned potential)

Reactions of C=CCOC(=O)COC(F)(F)F
→ O=C(COC(F)(F)F)OC1CC1: energy change 7 ± 1 kcal/mol; Ea = 62 ± 1 kcal/mol
→ C=C=C.O=C(O)COC(F)(F)F: energy change 25 ± 1 kcal/mol; Ea = 65 ± 1 kcal/mol
→ OC1(COC(F)(F)F)CC=CO1: energy change -2 ± 1 kcal/mol; Ea = 79 ± 1 kcal/mol
→ C[C@@H]1COC(=O)[C@@H]1OC(F)(F)F: energy change -19 ± 1 kcal/mol; Ea = 91 ± 1 kcal/mol
Reactions of C=CC(C=C)OC(=O)CC(F)F
→ C=C/C=C/COC(=O)CC(F)F: energy change -5 ± 1 kcal/mol; Ea = 38 ± 1 kcal/mol
→ C=C=CC=C.O=C(O)CC(F)F: energy change 22 ± 1 kcal/mol; Ea = 59 ± 1 kcal/mol
→ C=C[C@@H]1O/C(=C\C(F)F)O[C@@H]1C: energy change 9 ± 1 kcal/mol; Ea = 63 ± 1 kcal/mol
Reactions of S=C1CNN[SiH2]N1
→ SC1=N[SiH2]NNC1: energy change 11 ± 1 kcal/mol; Ea = 38 ± 1 kcal/mol
→ N[SiH]1NCC(=S)N1: energy change -60 ± 1 kcal/mol; Ea = 57 ± 2 kcal/mol
→ SC1=CNN[SiH2]N1: energy change 15 ± 1 kcal/mol; Ea = 63 ± 1 kcal/mol
→ N=CC(=S)N[SiH2]N: energy change -25 ± 1 kcal/mol; Ea = 64 ± 1 kcal/mol
→ [S-]C1=C[NH2+]N[SiH2]N1: energy change 38 ± 1 kcal/mol; Ea = 75 ± 1 kcal/mol
→ N=NCC(=S)N[SiH3]: energy change 29 ± 1 kcal/mol; Ea = 77 ± 1 kcal/mol
Reactions of CNC(C)(N)CN(C)C
→ CC(=N)CN(C)C.CN: energy change 12 ± 1 kcal/mol; Ea = 55 ± 1 kcal/mol
→ C/N=C(\C)CN(C)C.N: energy change 9 ± 1 kcal/mol; Ea = 59 ± 1 kcal/mol
→ [CH2-]C([NH3+])(CN(C)C)NC: energy change 67 ± 1 kcal/mol; Ea = 71 ± 1 kcal/mol
→ CN(C)C.CNC(C)=N: energy change 6 ± 1 kcal/mol; Ea = 77 ± 1 kcal/mol
→ C.C/N=C(/N)CN(C)C: energy change 5 ± 1 kcal/mol; Ea = 80 ± 2 kcal/mol